Computed reactions and their energies (gas phase, electronic energies; relative to separate molecules; products apart, ions in contact; closed-shell steps only; from a machine-learned potential, ±0.8 kcal/mol)

# CCC(=O)OC(C)=O.CN(C)C

| product | reaction energy (kcal/mol) | kind |
|---|---|---|
| CC(=O)C[N+](C)(C)C.CC(=O)[O-] | +22.4 |  |


# CC(=O)OC(=O)CS.CN(C)C

| product | reaction energy (kcal/mol) | kind |
|---|---|---|
| CC1(O)C[N+]1(C)C.O=C([O-])CS | +33.8 |  |
| C.CC(=O)OC(=O)C(S)N(C)C | -4.5 |  |